Calculated relative energies of isomers, eV (electronic energies, gas phase; best shapes found; machine-learned potential, ±0.03 eV)

| isomer | energy |
|---|---|
| C=C(CC(N)=O)C(C)N | 0.00 |
| C/C=C(\CN)CC(N)=O | 0.03 |
| C=C1CC(N)(N)OC1C | 0.46 |
| C=C(CC(=N)N)C(C)O | 0.53 |
| C=CC(=C)CC(N)(N)O | 0.81 |
| C[C@@H]1O[C@@]2(N)C[C@]1(C)N2 | 1.18 |

| isomer | energy |
|---|---|
| CP(N)C(=O)CCC(=O)O | 0.00 |
| CCC(=O)OC(=O)P(C)N | 0.18 |
| CCC(=O)CP(N)C(=O)O | 0.20 |
| CCC(=O)OC1(O)NP1C | 1.34 |

| isomer | energy |
|---|---|
| CC(=N)C(C)(C)F | 0.00 |
| C=C(N)C(C)(C)F | 0.15 |
| C[C@@]1(N)C[C@@]1(C)F | 0.76 |

| isomer | energy |
|---|---|
| C[C@@H]1N[C@H](N)C[C@@H]1N | 0.00 |
| C[C@H](N)[C@@H](N)CC=N | 0.42 |
| C[C@@H](N)N[C@@H](C)C=N | 0.45 |